Computed reactions, easiest found (gas phase, no zero-point energy; reactants and products apart; closed-shell steps only)

product, reaction energy, barrier (kcal/mol)

CC(Cl)=C=C=O.NNCC=S
CC(Cl)C(=C=O)S/C=C/NN	-41.1 ± 0.8	16.5 ± 0.8  (addition)

* * *

C[C@@H]1[C@@H](C)CC=C[C@H]1N
C[C@H]1C=CC=C[C@@H]1C.N	12.9 ± 0.6	56.6 ± 0.6  (loss of ammonia)
C=CC[C@H](C)[C@@H](C)C=N	18.4 ± 0.6	81.1 ± 2.1
CCC(C)C/C=C\C=N	15.6 ± 0.6	103.5 ± 0.6
C[C@@H]1[C@@H]2CC[C@@H](C2)[C@H]1N	-6.4 ± 0.6	112.7 ± 0.6

* * *

CC(=N)CC(F)NS
C=C(C)N.F/C=N\S	24.0 ± 0.6	44.2 ± 0.6
CC(=N)C/C=N\S.F	14.6 ± 0.6	48.4 ± 0.6  (loss of hydrogen fluoride)
CC(=N)/C=C/NS.F	15.3 ± 0.6	49.5 ± 0.6  (loss of hydrogen fluoride)
CC(=N)C/C=N/S.F	14.4 ± 0.6	52.6 ± 0.6  (loss of hydrogen fluoride)
C/C(N)=C/C(F)NS	3.9 ± 0.6	67.8 ± 0.6  ([1,3] hydrogen shift)
CC(C)=N.F/C=N\S	20.2 ± 0.6	105.6 ± 0.6

* * *

CCC#CCCOC
C=CC#CCC.CO	15.1 ± 0.3	67.8 ± 0.3  (loss of methanol)
C=C=C(CC)COC	1.8 ± 0.3	72.7 ± 0.3  ([1,3] shift of a group)
C.CCC#CCC=O	-0.1 ± 0.3	89.0 ± 2.0  (loss of methane)
C#CCCOC.C=C	29.6 ± 0.3	114.6 ± 0.4  (loss of ethylene)

* * *

CNCN=O.O=C1CNS1
CNC[N+](=O)C(=O)CN[S-]	-13.4 ± 2.1	16.2 ± 0.7
CN/C=N/OC1(O)CNS1	-25.1 ± 0.7	35.0 ± 0.7  (addition)

* * *

C=C1N(C)C=CC1(C)OC
C=O.Cc1ccn(C)c1C	-7.6 ± 0.7	37.7 ± 0.8  (loss of formaldehyde)
C=C1C(C)=CCN1C.C=O	9.8 ± 0.7	43.6 ± 0.7  (loss of formaldehyde)
CN1C=C[C@]2(C)OCC[C@H]12	-16.2 ± 0.7	100.4 ± 0.7

* * *

CSSC(O)(F)C(=S)PN
CSSC(=O)C(=S)PN.F	3.5 ± 0.7	37.0 ± 0.7  (loss of hydrogen fluoride)
CSSC(O)(F)/C(S)=P\N	-4.0 ± 0.7	40.6 ± 0.8  ([1,3] hydrogen shift)
C=S.NPC(=S)C(O)(F)S	34.5 ± 0.7	76.1 ± 0.7

* * *

O=C1[C@@H](S)CC[C@H]1S
O[C@]12S[C@H]1CC[C@H]2S	6.7 ± 0.6	36.9 ± 0.6
O=C1SC1CCCS	18.1 ± 0.6	70.5 ± 0.6
OC1=C(S)CCC1S	5.1 ± 0.6	76.2 ± 0.6  ([1,3] hydrogen shift)

* * *

C#CN(C)C(=S)C(C)C
CN1[C]CC(C)(C)C1=S	-5.5 ± 0.6	50.0 ± 0.7
CC1CC[C]N(C)C1=S	3.7 ± 0.6	62.1 ± 0.6
C=C1CC(C)C(=S)N1C	-46.6 ± 0.6	71.7 ± 0.7

* * *

C1CNCSC1
C=NCCCS	17.2 ± 0.4	52.2 ± 0.5
C=CCSCN	16.5 ± 0.4	76.4 ± 0.4
C=CCNCS	20.4 ± 0.4	81.8 ± 2.0
CC1CNCS1	0.1 ± 0.4	100.5 ± 0.4
SCCC1CN1	24.5 ± 0.4	103.9 ± 0.4
C=NCSCC	18.0 ± 0.4	107.0 ± 0.5

* * *

N=CCC(N)CN
NC[C@H]1C[C@H](N)N1	9.6 ± 0.5	63.9 ± 0.5
N[C@H]1CN[C@H](N)C1	-6.5 ± 0.5	64.9 ± 0.5
C=C(N)CC=N.N	8.3 ± 0.5	75.3 ± 0.5  (loss of ammonia)
N=CCC(=N)CN.[H][H]	29.9 ± 0.5	89.4 ± 0.5  (loss of hydrogen)
NC1[C@H](N)C[C@H]1N	5.8 ± 0.5	95.5 ± 0.5
C#N.CC(N)CN	8.4 ± 0.5	101.3 ± 0.6  (loss of hydrogen cyanide)
C=N.N=CCCN	23.4 ± 0.5	105.2 ± 0.5
CN.N=CCC=N	23.0 ± 0.5	105.5 ± 0.5  (loss of methylamine)

* * *

C=C(O)[C@H](O)[C@H](F)SS
C[C@@]1(O)SS[C@@H](F)[C@H]1O	-13.2 ± 0.7	41.8 ± 0.7
CC(=O)[C@H](O)[C@H](F)SS	-11.0 ± 0.6	65.2 ± 0.6  ([1,3] hydrogen shift)
C=C(O)C=O.F[CH-][SH+]S	67.3 ± 0.6	70.6 ± 0.6
C=C(O)/C=C(\F)SS.O	11.8 ± 0.6	75.2 ± 0.6  (loss of water)
C=C=O.OCC(F)SS	20.2 ± 0.6	99.1 ± 0.6  (loss of ketene)